Lowest calculated barriers found (gas phase, no zero-point energy; reactants and products apart; closed-shell steps only)

C=CO.COC(=O)/C=C/N(C)C

| product | reaction energy (kcal/mol) | barrier (kcal/mol) | kind |
|---|---|---|---|
| COC(=O)CC(CC=O)N(C)C | -19.9 ± 0.8 | 23.0 ± 0.8 | addition |
| COC(O)(/C=C/N(C)C)CC=O | 0.4 ± 0.8 | 27.6 ± 0.8 | addition |

* * *

C=NCC1(O)CC1

| product | reaction energy (kcal/mol) | barrier (kcal/mol) | kind |
|---|---|---|---|
| C1NCC2(CC2)O1 | -4.5 ± 0.5 | 54.9 ± 0.5 |  |
| C=NC.O=C1CC1 | 29.6 ± 0.5 | 60.0 ± 0.5 |  |
| C=NCC(=O)CC | -19.8 ± 0.5 | 70.3 ± 0.5 |  |
| C=NC=C1CC1.O | 22.4 ± 0.5 | 77.0 ± 0.5 | loss of water |
| C=NCC1=CC1.O | 40.4 ± 0.5 | 82.5 ± 0.5 | loss of water |

* * *

O=C=CC1CCC1

| product | reaction energy (kcal/mol) | barrier (kcal/mol) | kind |
|---|---|---|---|
| O=C1C=CCCC1 | -32.8 ± 0.3 | 66.5 ± 0.3 | [1,3] shift of a group |
| C=C.C=CC=C=O | 19.6 ± 0.3 | 69.1 ± 2.0 | retro-[2+2] cycloaddition |
| O=CC=C1CCC1 | -2.6 ± 0.3 | 69.2 ± 0.3 | [1,3] hydrogen shift |
| C=CCCC=C=O | -2.7 ± 0.3 | 71.2 ± 0.3 |  |
| C#CO.C1=CCC1 | 61.3 ± 0.3 | 76.6 ± 0.3 |  |
| CCCC=C=C=O | 8.5 ± 0.3 | 90.1 ± 0.4 |  |
| OC#CC1CCC1 | 30.1 ± 0.3 | 90.6 ± 0.3 |  |
| C1=CCC1.C=C=O | 27.7 ± 0.3 | 94.7 ± 0.3 | loss of ketene |

* * *

C#[N+][O-].CC(=O)C/C=C\N(C)C

| product | reaction energy (kcal/mol) | barrier (kcal/mol) | kind |
|---|---|---|---|
| CC(=O)C[C@@H]1C=NO[C@@H]1N(C)C | -50.0 ± 0.8 | 8.4 ± 0.8 | [3+2] cycloaddition |

* * *

C=COC.CP(C)C=C=O

| product | reaction energy (kcal/mol) | barrier (kcal/mol) | kind |
|---|---|---|---|
| COC(C)OC#CP(C)C | 8.9 ± 0.7 | 37.8 ± 0.7 | addition |
| COCCOC#CP(C)C | 19.9 ± 0.7 | 53.1 ± 0.7 | addition |
| C=COCC(C=O)P(C)C | -16.3 ± 0.7 | 64.6 ± 0.7 | addition |

* * *

C#[N+][O-].C=CN(C)C

| product | reaction energy (kcal/mol) | barrier (kcal/mol) | kind |
|---|---|---|---|
| CN(C)C1CC=NO1 | -47.0 ± 0.6 | 10.5 ± 0.6 | [3+2] cycloaddition |
| CN(C)C1C=NOC1 | -39.2 ± 0.6 | 16.8 ± 0.7 | [3+2] cycloaddition |
| C=CN(C)C/C=N\O | -33.5 ± 0.6 | 47.4 ± 0.6 | addition |

* * *

N=C1CC(O)NO1

| product | reaction energy (kcal/mol) | barrier (kcal/mol) | kind |
|---|---|---|---|
| N=C(CC=O)ON | 8.3 ± 0.5 | 44.0 ± 0.5 |  |
| N=C1CC=NO1.O | 3.3 ± 0.5 | 55.8 ± 0.5 | loss of water |
| C=C(N)ONC=O | 10.4 ± 0.5 | 61.1 ± 0.5 |  |
| N=c1cc[nH]o1.O | 12.5 ± 0.5 | 63.4 ± 0.5 | loss of water |
| N#CCC(O)NO | 1.3 ± 0.5 | 66.2 ± 0.5 |  |
| NC1=CC(O)NO1 | 8.0 ± 0.5 | 77.0 ± 0.5 | [1,3] hydrogen shift |
| N=CCC(O)N=O | 25.1 ± 0.5 | 94.8 ± 2.1 |  |

* * *

C=C[C@@H](O)[C@@H](C)N

| product | reaction energy (kcal/mol) | barrier (kcal/mol) | kind |
|---|---|---|---|
| C[C@@H]1O[C@H]1[C@@H](C)N | 8.6 ± 0.5 | 71.7 ± 0.5 |  |
| C=C/C(O)=C\C.N | 11.1 ± 0.5 | 74.5 ± 0.5 | loss of ammonia |
| C[C@H]1N[C@H](C)C1O | 7.1 ± 0.5 | 75.9 ± 0.5 |  |
| C=CC=O.CCN | 15.9 ± 0.5 | 98.8 ± 0.5 |  |

* * *

CB(S)/C(CCO)=C(\C)N

| product | reaction energy (kcal/mol) | barrier (kcal/mol) | kind |
|---|---|---|---|
| CB(S)[C@@H]1CCO[C@]1(C)N | -5.5 ± 0.7 | 52.8 ± 0.7 |  |
| C=C(B(C)S)C(C)N.C=O | 32.1 ± 0.7 | 60.8 ± 0.7 | loss of formaldehyde |
| C=C/C(B(C)S)=C(/C)N.O | 12.7 ± 0.7 | 74.6 ± 0.7 | loss of water |
| C=O.CB(S)/C(C)=C(\C)N | 21.0 ± 0.7 | 89.3 ± 0.7 | loss of formaldehyde |
| C.CB(S)C(=C=N)CCO | 24.9 ± 0.7 | 104.0 ± 0.7 | loss of methane |

* * *

CCSCCC#N

| product | reaction energy (kcal/mol) | barrier (kcal/mol) | kind |
|---|---|---|---|
| C=CC#N.CCS | 23.1 ± 0.5 | 69.5 ± 0.5 |  |
| C=C=NCSCC | 31.2 ± 0.5 | 77.8 ± 2.1 | [1,3] shift of a group |
| CCSCC=C=N | 25.7 ± 0.5 | 91.5 ± 0.5 |  |
| C#N.C=CSCC | 28.6 ± 0.5 | 101.5 ± 0.5 | loss of hydrogen cyanide |

* * *

CN(C)/C=C/S(C)(=O)=O.O=[O+][O-]

| product | reaction energy (kcal/mol) | barrier (kcal/mol) | kind |
|---|---|---|---|
| CN(C)[C@@H]1OOO[C@H]1S(C)(=O)=O | -47.6 ± 0.9 | 0.3 ± 0.9 | [3+2] cycloaddition |
| CN(/C=C/S(C)(=O)=O)COOO | -49.5 ± 0.8 | 13.1 ± 2.2 | addition |

* * *

C=P.CN(C)/C=C/c1ccc(Cl)cc1

| product | reaction energy (kcal/mol) | barrier (kcal/mol) | kind |
|---|---|---|---|
| CN(C)[C@@H]1C=C2C=CC(Cl)=C[C@@H]2CP1 | -9.9 ± 1.0 | 17.2 ± 1.1 | [4+2] cycloaddition |
| C=PC(CN(C)C)c1ccc(Cl)cc1 | -19.2 ± 1.0 | 32.3 ± 1.0 | addition |
| CPC1C=C(Cl)C=CC1=C=CN(C)C | 14.5 ± 1.0 | 39.0 ± 1.0 | addition |